Calculated barriers (electronic energies, gas phase; relative to separate molecules)

{
 "reactant": "N#CCC(CO)=C1CC1",
 "reactions_kcal_mol": [
  {
   "product": "C=C(C)/C(=C/O)CC#N",
   "barrier": 54.1,
   "error": 2.1
  },
  {
   "product": "N=C1CC(=C2CC2)CO1",
   "barrier": 63.6,
   "error": 0.6
  },
  {
   "product": "N=C1CC1(CO)C1=CC1",
   "barrier": 80.5,
   "error": 0.6
  },
  {
   "product": "C=C/C=C(\\CO)CC#N",
   "barrier": 80.7,
   "error": 2.1
  },
  {
   "product": "C=O.N#CCC=C1CC1",
   "barrier": 90.1,
   "error": 0.7,
   "type": "loss of formaldehyde"
  }
 ]
}


{
 "reactant": "C=C[CH+]C(F)F",
 "reactions_kcal_mol": [
  {
   "product": "C=CC[C+](F)F",
   "barrier": 13.8,
   "error": 0.5,
   "type": "[1,2] hydrogen shift"
  },
  {
   "product": "C=CC(F)[CH+]F",
   "barrier": 26.2,
   "error": 0.4,
   "type": "[1,2] shift of a group"
  }
 ]
}


{
 "reactant": "CC(=S)C1CO1.FC1=COCS1",
 "reactions_kcal_mol": [
  {
   "product": "C=C(S[C@@H]1OCS[C@H]1F)[C@@H]1CO1",
   "barrier": 28.4,
   "error": 0.8,
   "type": "addition"
  },
  {
   "product": "C=C(S[C@@]1(F)COCS1)[C@H]1CO1",
   "barrier": 29.5,
   "error": 0.8,
   "type": "addition"
  }
 ]
}


{
 "reactant": "C#C/C=N\\CNC",
 "reactions_kcal_mol": [
  {
   "product": "C=C=C/N=C/NC",
   "barrier": 39.9,
   "error": 0.5,
   "type": "[1,5] hydrogen shift"
  },
  {
   "product": "C=C=C/N=C\\NC",
   "barrier": 40.7,
   "error": 0.5,
   "type": "[1,5] hydrogen shift"
  },
  {
   "product": "C#CCN=C.C=N",
   "barrier": 53.5,
   "error": 0.5
  }
 ]
}